Calculated start, saddle point and product (gas phase, no zero-point energy; from a machine-learned potential, ±0.09 eV)

C#C[C@@H]1O[C@@]1(C)C=C → C#C/C=[O+]\[C-](C)C=C (ring opening)

16
reactant, positions in Å
C 1.4 2.8 1.0
C 1.0 1.9 0.3
C 0.6 0.8 -0.6
O -0.7 0.9 -1.2
C -0.5 -0.1 -0.2
C -1.2 0.0 1.1
C -0.4 -1.5 -0.8
C 0.6 -2.2 -0.9
H 1.7 3.5 1.7
H 1.4 0.5 -1.3
H -0.8 -0.6 1.8
H -1.2 1.1 1.4
H -2.2 -0.3 0.9
H -1.4 -1.9 -1.1
H 0.6 -3.2 -1.3
H 1.6 -1.9 -0.6

16
transition state, 1.98 eV above the reactant
C 1.6 2.2 1.2
C 1.2 1.6 0.2
C 0.7 1.0 -1.0
O -0.6 0.7 -1.2
C -0.8 -0.2 -0.2
C -1.8 0.2 0.8
C -0.2 -1.5 -0.2
C 0.9 -2.0 -0.8
H 2.0 2.7 2.0
H 1.4 0.9 -1.8
H -2.1 -0.7 1.4
H -1.4 1.0 1.4
H -2.7 0.6 0.3
H -0.8 -2.2 0.3
H 1.1 -3.0 -0.9
H 1.7 -1.3 -1.2

16
product, 1.35 eV relative to the reactant
C 2.4 1.0 0.7
C 1.7 1.2 -0.3
C 0.7 1.3 -1.2
O -0.5 0.9 -1.0
C -0.9 -0.0 -0.1
C -2.3 0.2 0.3
C -0.1 -1.1 0.4
C 1.1 -1.5 0.0
H 3.1 1.0 1.5
H 0.8 1.8 -2.2
H -2.7 -0.7 0.9
H -2.5 1.0 1.0
H -2.9 0.3 -0.6
H -0.6 -1.7 1.1
H 1.4 -2.5 0.4
H 1.7 -1.1 -0.7

Bond lengths, start to saddle to product (Å; atoms in order): C3–C5 1.47, 2.08, 2.38


CC(C)C1(C)CCS1 → C=C(CCS)C(C)C

22
reactant, positions in Å
C 1.4 -0.6 1.5
C 0.7 -0.6 0.2
C 1.7 -0.3 -0.9
C -0.5 0.4 0.1
C -0.1 1.8 0.3
C -1.4 0.1 -1.1
C -2.5 -0.8 -0.3
S -1.8 -0.2 1.3
H 2.2 -1.4 1.6
H 1.9 0.3 1.7
H 0.7 -0.8 2.4
H 0.3 -1.6 0.0
H 1.3 -0.3 -1.9
H 2.5 -1.1 -0.9
H 2.2 0.6 -0.7
H 0.6 2.1 -0.5
H 0.4 2.0 1.2
H -1.0 2.4 0.3
H -1.9 1.0 -1.4
H -0.9 -0.4 -1.9
H -2.3 -1.8 -0.4
H -3.5 -0.5 -0.5

22
transition state, 2.29 eV above the reactant
C 1.4 -0.7 1.4
C 0.8 -0.6 0.0
C 1.9 -0.5 -1.0
C -0.2 0.5 -0.2
C -0.1 1.8 0.4
C -1.4 0.2 -1.0
C -2.4 -0.5 -0.1
S -2.5 0.2 1.5
H 2.0 -1.5 1.6
H 2.0 0.2 1.6
H 0.6 -0.7 2.2
H 0.2 -1.6 -0.1
H 1.5 -0.6 -2.0
H 2.6 -1.4 -0.9
H 2.4 0.4 -0.9
H -0.1 2.6 -0.4
H 0.8 1.9 1.0
H -1.0 1.9 0.9
H -1.8 1.1 -1.4
H -1.2 -0.4 -1.9
H -2.0 -1.5 0.0
H -3.4 -0.6 -0.6

22
product, 0.19 eV relative to the reactant
C 1.7 -0.6 1.3
C 0.8 -0.6 0.1
C 1.7 -0.8 -1.2
C -0.1 0.6 -0.1
C 0.2 1.8 0.5
C -1.3 0.4 -1.0
C -2.4 -0.3 -0.3
S -3.2 0.6 1.1
H 2.2 -1.5 1.4
H 2.4 0.2 1.3
H 1.1 -0.5 2.2
H 0.2 -1.5 0.1
H 1.1 -0.8 -2.1
H 2.3 -1.7 -1.1
H 2.4 0.0 -1.2
H -0.4 2.6 0.3
H 1.0 1.9 1.1
H -2.0 0.8 1.8
H -1.7 1.4 -1.3
H -1.0 -0.1 -1.9
H -2.0 -1.3 0.1
H -3.2 -0.5 -1.0

Bond lengths, start to saddle to product (Å; atoms in order): C4–S8 1.86, 2.90, 3.34; C5–H18 1.09, 1.12, 2.76; S8–H18 2.93, 2.37, 1.34